Computed reactions and their energies (gas phase, electronic energies; relative to separate molecules; products apart, ions in contact)

{
 "reactant": "C#[N+][O-].ClCc1ccncc1",
 "reactions_kcal_mol": [
  {
   "product": "ClCC1=CC=N[C@H]2ON=C[C@@H]12",
   "reaction_energy": -15.2,
   "error": 0.8,
   "type": "[3+2] cycloaddition"
  },
  {
   "product": "ClC[C@]12C=CN=C[C@H]1ON=C2",
   "reaction_energy": -11.2,
   "error": 0.8,
   "type": "[3+2] cycloaddition"
  },
  {
   "product": "C=C1C=C[N-]C=C1.O=[N+]=CCl",
   "reaction_energy": 33.1,
   "error": 2.1,
   "type": "halogen transfer"
  },
  {
   "product": "[O-][N+]#CC1C=C(CCl)CC=N1",
   "reaction_energy": 7.2,
   "error": 0.8,
   "type": "addition"
  }
 ]
}

{
 "reactant": "C#[N+][O-].ClCCCl",
 "reactions_kcal_mol": [
  {
   "product": "O/N=C\\C(Cl)CCl",
   "reaction_energy": -31.6,
   "error": 0.5,
   "type": "addition"
  },
  {
   "product": "Cl/C=N\\OCCCl",
   "reaction_energy": -24.0,
   "error": 0.5
  },
  {
   "product": "ClCCCl.[C-]#[N+]O",
   "reaction_energy": 14.7,
   "error": 0.5,
   "type": "hydrogen shift, carried by another molecule"
  }
 ]
}

{
 "reactant": "C#[N+][O-].ClCCl",
 "reactions_kcal_mol": [
  {
   "product": "O/N=C\\C(Cl)Cl",
   "reaction_energy": -31.9,
   "error": 0.4,
   "type": "addition"
  },
  {
   "product": "Cl/C=N\\OCCl",
   "reaction_energy": -28.1,
   "error": 0.4
  },
  {
   "product": "ClCCl.[C-]#[N+]O",
   "reaction_energy": 14.7,
   "error": 0.4,
   "type": "hydrogen shift, carried by another molecule"
  }
 ]
}

{
 "reactant": "C#[N+][O-].ClCBr",
 "reactions_kcal_mol": [
  {
   "product": "ClCO/N=C\\Br",
   "reaction_energy": -27.7,
   "error": 0.4
  },
  {
   "product": "ClCBr.[C-]#[N+]O",
   "reaction_energy": 14.7,
   "error": 0.4,
   "type": "hydrogen shift, carried by another molecule"
  }
 ]
}

{
 "reactant": "C#[N+][O-].FCCl",
 "reactions_kcal_mol": [
  {
   "product": "FCO/N=C\\Cl",
   "reaction_energy": -30.3,
   "error": 0.4
  },
  {
   "product": "O/N=C\\C(F)Cl",
   "reaction_energy": -32.4,
   "error": 0.4,
   "type": "addition"
  },
  {
   "product": "F.[C-]#[N+]OCCl",
   "reaction_energy": 10.7,
   "error": 0.4
  },
  {
   "product": "O=NC(Cl)CF",
   "reaction_energy": -15.7,
   "error": 0.4
  },
  {
   "product": "FCCl.[C-]#[N+]O",
   "reaction_energy": 14.7,
   "error": 0.4,
   "type": "hydrogen shift, carried by another molecule"
  }
 ]
}

{
 "reactant": "C#[N+][O-].COc1ccc(CCl)cc1",
 "reactions_kcal_mol": [
  {
   "product": "COC1=C[C@H]2C=NO[C@@]2(CCl)C=C1",
   "reaction_energy": -16.0,
   "error": 0.9,
   "type": "[3+2] cycloaddition"
  },
  {
   "product": "COC1=CC=C(CCl)[C@H]2ON=C[C@@H]12",
   "reaction_energy": -17.1,
   "error": 0.9,
   "type": "cycloaddition"
  }
 ]
}

{
 "reactant": "C#[N+][O-].CCCl",
 "reactions_kcal_mol": [
  {
   "product": "C=C.O/N=C\\Cl",
   "reaction_energy": -4.5,
   "error": 0.4
  },
  {
   "product": "O/N=C\\CCCl",
   "reaction_energy": -32.5,
   "error": 0.4,
   "type": "addition"
  },
  {
   "product": "CC(Cl)/C=N\\O",
   "reaction_energy": -33.2,
   "error": 0.4,
   "type": "addition"
  },
  {
   "product": "CCO/N=C\\Cl",
   "reaction_energy": -24.2,
   "error": 0.4
  },
  {
   "product": "CCCl.[C-]#[N+]O",
   "reaction_energy": 14.7,
   "error": 0.4,
   "type": "hydrogen shift, carried by another molecule"
  }
 ]
}

{
 "reactant": "C#[N+][O-].SCCl",
 "reactions_kcal_mol": [
  {
   "product": "C=NOSCCl",
   "reaction_energy": -13.8,
   "error": 0.4,
   "type": "addition"
  },
  {
   "product": "[CH]N(O)SCCl",
   "reaction_energy": 23.2,
   "error": 0.4,
   "type": "addition"
  },
  {
   "product": "C#N.O=[SH]CCl",
   "reaction_energy": -26.6,
   "error": 0.4,
   "type": "substitution at oxygen"
  },
  {
   "product": "C#N.OSCCl",
   "reaction_energy": -41.5,
   "error": 0.4
  },
  {
   "product": "C#N.OC(S)Cl",
   "reaction_energy": -51.7,
   "error": 0.4
  }
 ]
}